Calculated barriers (gas phase, electronic energies; from a machine-learned potential, ±2 kJ/mol)

reactant: BC(C)C#CCOC
product: BC(C)C=C=C.C=O
barrier: 212 kJ/mol

reactant: C/C=C/c1cc(=S)so1
product: C/C=C/C(=O)C=C1SS1
barrier: 54 kJ/mol

reactant: C/C=C/c1cc(=S)so1
product: C[C@H]1C=C2OSC(=S)[C@@H]21
barrier: 236 kJ/mol

reactant: C/C=C/c1cc(=S)so1
product: C/C=C/C1(C=C=S)OS1
barrier: 269 kJ/mol

reactant: C/C=C/c1cc(=S)so1
product: C=C/C=C1\CC(=S)SO1
barrier: 332 kJ/mol

reactant: C/C=C/c1cc(=S)so1
product: C=C/C=C1/CC(=S)SO1
barrier: 384 kJ/mol

reactant: C/C=C/c1cc(=S)so1
product: CC=C=C1C=C(S)SO1
barrier: 429 kJ/mol

reactant: C[C@]1(Br)CBC[C@H]1F
product: C=CC(C)(Br)CBF
barrier: 104 kJ/mol

reactant: C[C@]1(Br)CBC[C@H]1F
product: BCC(C)(Br)C(=C)F
barrier: 170 kJ/mol

reactant: C[C@]1(Br)CBC[C@H]1F
product: Br.CC1=CBCC1F
barrier: 177 kJ/mol

reactant: C[C@]1(Br)CBC[C@H]1F
product: CC1(Br)C=CBC1.F
barrier: 217 kJ/mol

reactant: C[C@]1(Br)CBC[C@H]1F
product: Br.C=C1CBCC1F
barrier: 230 kJ/mol

reactant: CC#CCNOC=N
product: CC#CC=N.NC=O
barrier: 153 kJ/mol

reactant: CC#CCNOC=N
product: CC#CCN1OC1N
barrier: 210 kJ/mol

reactant: CC#CCNOC=N
product: CC#CC=N.N=CO
barrier: 236 kJ/mol